Computed activation energies (electronic energies, gas phase; relative to separate molecules; from a machine-learned potential)

Start: N[SiH2]NCO.S=CC1=CNC1
  N[SiH](NCO)SC=C1CNC1   barrier 42.2 ± 0.8 kcal/mol

Start: C=C1CC(C)=CN1C=N
  C#N.CC1=CN=C(C)C1   barrier 44.2 ± 0.6 kcal/mol
  C#N.C=C1CC(C)=CN1   barrier 70.2 ± 0.6 kcal/mol
  C=C/C=C(C)\C=N\C=N   barrier 99.7 ± 0.6 kcal/mol

Start: C=C(O)C(C)OC
  C/C=C(/C)O.C=O   barrier 51.0 ± 0.3 kcal/mol
  C/C=C(\C)O.C=O   barrier 53.8 ± 0.3 kcal/mol
  COC(C)C(C)=O   barrier 57.6 ± 0.3 kcal/mol
  C=CC(=C)O.CO   barrier 66.8 ± 0.3 kcal/mol
  C/C=C(\O)COC   barrier 70.4 ± 0.3 kcal/mol
  C=C(OC)C(C)O   barrier 79.0 ± 0.3 kcal/mol
  C#CC(C)OC.O   barrier 83.2 ± 0.3 kcal/mol
  C=C=C(C)OC.O   barrier 88.8 ± 0.3 kcal/mol

Start: C=C=C(C)C(NCl)NCO
  C=C=C(C)C(N)NCl.C=O   barrier 42.6 ± 0.7 kcal/mol
  C#C[C@@]1(C)N[C@H]1NCO.Cl   barrier 55.9 ± 0.7 kcal/mol
  C=C=C(C)/C(N)=[NH+]\CO.[Cl-]   barrier 59.4 ± 2.1 kcal/mol
  C=C=C(C)C(N=C)NCl.O   barrier 59.5 ± 0.7 kcal/mol
  C=C1OCN[C@@H](NCl)[C@H]1C   barrier 63.0 ± 0.8 kcal/mol
  C=C=C(C)C(=N)NCO.Cl   barrier 63.4 ± 2.1 kcal/mol